Computed reactant, transition state and product (gas phase, electronic energies; ±0.02 eV)

CN(N)C(=O)C(=N)Cl → CN1NC(=N)C1=O.Cl (loss of hydrogen chloride)

Start (Å)
C -1.7 -0.9 0.5
N -0.5 -0.1 0.2
N -0.3 1.1 0.9
C 0.4 -0.5 -0.7
O 0.3 -1.5 -1.4
C 1.6 0.4 -0.9
N 2.7 0.2 -0.3
Cl 1.3 1.8 -2.0
H -2.6 -0.3 0.2
H -1.7 -1.2 1.5
H -1.6 -1.8 -0.2
H -0.2 0.9 1.9
H -1.1 1.7 0.8
H 3.4 0.9 -0.6

Saddle point (Å), 1.67 eV above the start
C -1.8 -0.7 0.3
N -0.4 -0.5 0.5
N 0.1 0.7 1.0
C 0.5 -0.8 -0.6
O 0.6 -1.6 -1.4
C 1.5 0.4 -0.3
N 2.6 0.8 -0.2
Cl -0.1 1.6 -1.7
H -2.2 0.1 -0.3
H -2.3 -0.8 1.3
H -1.9 -1.7 -0.3
H 0.2 0.7 2.0
H -0.4 1.5 0.5
H 3.4 0.8 -0.8

Product (Å), 0.57 eV from the start
C -1.7 -0.8 0.1
N -0.3 -0.7 0.5
N 0.3 0.7 0.7
C 0.8 -1.0 -0.4
O 1.0 -2.0 -1.1
C 1.5 0.2 0.1
N 2.6 0.8 -0.0
Cl -1.3 2.8 -1.1
H -2.0 -0.0 -0.5
H -2.3 -0.8 1.1
H -1.8 -1.8 -0.3
H 0.4 0.8 1.7
H -0.6 2.1 -0.3
H 3.3 0.3 -0.6

Bond lengths, start to saddle to product (Å; atoms in order): N3–H13 1.01, 1.02, 1.94; C6–Cl8 1.76, 2.48, 3.95; N3–C6 2.65, 1.95, 1.45; Cl8–H13 3.63, 2.28, 1.30


C=C(PC)/C(=C\C)OC → C=C/C(OC)=C(\C)PC ([1,5] hydrogen shift)

Start (Å)
C -0.3 1.9 -1.4
C -0.7 1.0 -0.5
P -1.9 1.3 0.8
C -0.9 0.8 2.3
C -0.2 -0.4 -0.5
C 1.1 -0.8 -0.7
C 2.3 0.1 -0.8
O -1.2 -1.3 -0.4
C -0.9 -2.6 -0.3
H -0.6 2.9 -1.3
H 0.3 1.6 -2.2
H -1.6 2.7 0.9
H -1.4 1.2 3.2
H -0.8 -0.2 2.3
H 0.1 1.3 2.3
H 1.3 -1.8 -0.7
H 2.1 1.1 -0.5
H 2.7 0.2 -1.8
H 3.1 -0.3 -0.2
H -1.9 -3.1 -0.1
H -0.2 -2.8 0.5
H -0.5 -3.0 -1.2

Saddle point (Å), 1.60 eV above the start
C 0.3 1.9 -1.1
C -0.5 0.9 -0.5
P -1.9 1.3 0.6
C -1.4 0.7 2.2
C -0.1 -0.5 -0.6
C 1.2 -0.8 -0.8
C 2.2 0.1 -1.3
O -1.1 -1.3 -0.1
C -0.7 -2.7 0.0
H 0.2 2.9 -0.7
H 0.5 1.9 -2.1
H -1.6 2.7 0.7
H -2.0 1.2 3.0
H -1.5 -0.3 2.3
H -0.3 1.0 2.4
H 1.6 -1.7 -0.3
H 1.6 1.3 -0.9
H 2.0 0.5 -2.3
H 3.2 -0.1 -1.1
H -1.6 -3.2 0.3
H 0.0 -2.8 0.9
H -0.2 -3.1 -0.9

Product (Å), 0.05 eV from the start
C 0.7 1.9 -0.6
C -0.1 0.8 -0.2
P -1.9 1.0 0.1
C -1.9 1.1 1.9
C 0.3 -0.5 -0.0
C 1.7 -1.0 -0.3
C 2.4 -0.7 -1.3
O -0.5 -1.4 0.5
C -0.8 -2.5 -0.3
H 0.6 2.8 0.1
H 0.4 2.3 -1.6
H -1.9 2.4 -0.1
H -2.9 1.5 2.3
H -1.8 0.1 2.3
H -1.2 1.7 2.4
H 2.1 -1.6 0.5
H 1.8 1.7 -0.7
H 2.1 -0.1 -2.2
H 3.4 -1.1 -1.4
H -1.5 -3.2 0.2
H 0.2 -3.1 -0.5
H -1.2 -2.2 -1.3

Bond lengths, start to saddle to product (Å; atoms in order): C7–H17 1.09, 1.42, 2.59; C1–H17 2.63, 1.39, 1.09


CC(=O)C(C)/C(C)=C/O → C[C@H]1[C@@](C)(O)[C@]1(C)C=O

Start (Å)
C -0.4 2.4 0.5
C -0.4 1.4 -0.7
O -1.2 1.5 -1.6
C 0.6 0.2 -0.6
C 0.7 -0.4 -2.0
C 0.2 -0.7 0.5
C -1.1 -1.5 0.3
C 0.9 -0.9 1.6
O 0.7 -1.7 2.6
H -0.6 1.8 1.4
H -1.1 3.2 0.3
H 0.6 2.8 0.6
H 1.6 0.7 -0.3
H 1.4 -1.2 -1.9
H 1.0 0.3 -2.7
H -0.2 -0.8 -2.3
H -1.6 -1.8 1.2
H -1.9 -0.8 -0.2
H -1.0 -2.3 -0.4
H 1.9 -0.3 1.7
H -0.1 -2.2 2.5

Saddle point (Å), 2.43 eV above the start
C 0.2 2.1 0.9
C -0.3 0.9 0.2
O -1.6 0.6 0.3
C 0.7 0.1 -0.7
C 0.4 -0.2 -2.2
C 0.5 -0.9 0.3
C -0.5 -2.0 -0.1
C 0.4 -0.5 1.7
O -0.7 -0.7 2.3
H -0.3 2.2 1.9
H -0.2 2.9 0.3
H 1.3 2.2 0.9
H 1.7 0.7 -0.6
H 1.1 -1.0 -2.5
H 0.5 0.7 -2.8
H -0.6 -0.6 -2.3
H -0.6 -2.7 0.8
H -1.5 -1.7 -0.3
H -0.1 -2.6 -0.9
H 1.2 0.1 2.1
H -1.5 -0.1 1.4

Product (Å), 0.49 eV from the start
C -0.1 2.0 1.0
C -0.4 0.8 0.1
O -1.7 0.8 -0.5
C 0.7 0.2 -0.7
C 0.4 -0.3 -2.1
C 0.2 -0.6 0.5
C -0.7 -1.8 0.3
C 1.1 -0.7 1.6
O 1.1 -1.6 2.4
H -0.8 2.0 1.8
H -0.3 2.9 0.4
H 0.9 2.0 1.3
H 1.7 0.6 -0.6
H 1.1 -1.1 -2.4
H 0.6 0.6 -2.8
H -0.6 -0.6 -2.3
H -1.3 -2.0 1.2
H -1.4 -1.7 -0.5
H -0.1 -2.7 0.0
H 1.8 0.1 1.7
H -2.3 0.8 0.2

Changing bonds at start, saddle and product (Å; atoms numbered as listed): O9–H21 0.96, 1.29, 4.71; C2–C6 2.47, 1.96, 1.54; O3–H21 5.58, 1.22, 0.96